Isomers by computed energy, kJ/mol (electronic energies, gas phase; best shapes found; machine-learned potential, ±3 kJ/mol)

CCC1COC(=O)N1  0
O=C1CCC(CO)N1  16
NC1CCC(=O)OC1  45
OCC1CCC(O)=N1  58
O[C@]12CC[C@H](CO1)N2  90
O[C@]12C[CH-][C@H](CO1)[NH2+]2  399

C[C@]1(Cl)CPC[C@H]1C#N  0
C=C1C(=N)PCC1(C)Cl  71
C=C(C#N)C(C)(Cl)CP  93
C=C(C#N)C(C)(P)CCl  103
C=C1[C]NPCC1(C)Cl  219

CC1=C(C)C(=S)OC1  0
C=C1COC(S)=C1C  77
C=C(C)C1(C)SC1=O  84
CC(=C=S)C(C)C=O  110
CC(=C=S)/C(C)=C\O  126

CCC(C)OC(=O)CB(O)O  0
C=C(OB(O)O)OC(C)CC  20
CC(O)CCC(=O)CB(O)O  48

C=NC(=O)C(=C)C#N  0
C/N=C1\OC=C1C#N  101
C=NC1=C(C#N)CO1  103
N#CC12CN=C1OC2  252
C1=NCN=C2OCC=12  301

C=C(CCC/C(C)=N/C)PF  0
C=C1C[C@H](F)C[C@@H](C)N(C)P1  19
CN[C@]1(C)CC(P)=C[C@@H](F)C1  30
CC1=C[C@H](F)C[C@@](C)(P)N1C  33
C=C(P)CC(F)C/C(C)=N/C  85
C=C(P)CC(F)/C=C(\C)NC  102

CC(C)OC(=O)CS(C)(=O)=O  0
CC(C)O/C(O)=C/S(C)(=O)=O  64
CC(C)OC(=O)C=S(C)(=O)O  143
C=S(=O)(O)CC(=O)OC(C)C  185
C=S(C)(=O)OC(=O)OC(C)C  192

CCC/C=N/C=C\N  0
N/C=C\NC1CCC1  64
N=C[CH-][NH2+]C1CCC1  192

COC/C=N\C(=N)OC  0
C/C=N\C(=N\OC)OC  130
C=C/N=C(\NOC)OC  141
CONC1(OC)CC=N1  206

C=C1BC1=C=O  0
BC=C=C=C=O  17
C=[BH-]C#CC#[O+]  69
O=C=C=C1BC1  137